Dissociation, calculated (gas phase, no zero-point energy; products in contact; closed-shell steps only; machine-learned potential)

(barrier, reaction energy; kJ/mol)
- C[C@H](O)O[C@]1(Cl)N=CN=CN1 → CC(O)Oc1ncnc[nH+]1.[Cl-]: 41 ± 3, -47 ± 3
- C=C(CO)OCN=S → C=C([O-])CO.C=[N+]=S: 174 ± 9, +89 ± 9
- CN/C(=C/CF)CN → C=C/C(CN)=[NH+]\C.[F-]: 165 ± 3, +160 ± 3
- C=C(C)ON(Cl)N(N)CC → C=C(C)O[N-]Cl.CCN=[NH2+]: 168 ± 9, +141 ± 3
- N#CC(=S)OC1=CN1 → N#CC#[S+].[O-]C1=CN1: 142 ± 9, +92 ± 9